Calculated relative energies of isomers, eV (gas phase, no zero-point energy; best shapes found)

| isomer | energy |
|---|---|
| C/C=C\C1=CNC(N)COC1 | 0.00 |
| C/C=C\C(=C\NC=N)COC | 0.21 ± 0.03 |
| C/C=C\C(C=N)COCC=N | 0.64 ± 0.03 |

---

| isomer | energy |
|---|---|
| O=C(O)COCOCc1ccco1 | 0.00 |
| C=C=CC(=O)COCOCC(=O)O | 1.13 ± 0.02 |
| O=CC=C=CCOCOCC(=O)O | 1.33 ± 0.02 |

---

| isomer | energy |
|---|---|
| C=CC(C=O)C(C)C | 0.00 |
| CC(C)C1=CCOC1 | 0.00 |
| C=C/C(=C/O)C(C)C | 0.22 ± 0.01 |
| CC(C)[C@H]1[C@H]2CO[C@H]21 | 1.60 ± 0.01 |

---

| isomer | energy |
|---|---|
| C[C@H]1[C@@H](C=O)[C@@H]1C=S | 0.00 |
| C=CC(C=O)CC=S | 0.05 ± 0.02 |
| C[C@@H]1[C@H](C=O)[C@@H]1C=S | 0.09 ± 0.02 |
| C=CC(C=O)/C=C/S | 0.11 ± 0.02 |
| C=C[C@]1(C=O)C[C@@H]1S | 0.23 ± 0.02 |
| C=C[C@H]1[C@H](O)[C@@H]1C=S | 0.62 ± 0.03 |
| C=C/C(=C/C=[SH+])C[O-] | 2.60 ± 0.09 |